Calculated reactions, lowest barriers found (electronic energies, gas phase; reactants and products apart; closed-shell steps only; machine-learned potential)

Start: C=[N+](C)[O-].N#C/C=C\CCl
- CN1CN=C(/C=C\CCl)O1: barrier 55 ± 3 kJ/mol   ΔE -99 ± 3 kJ/mol  ([3+2] cycloaddition)

Start: C=C=C=CNC.S=CN1CSS1
- C=C=C=CN(C)C(S)N1CSS1: barrier 144 ± 4 kJ/mol   ΔE -19 ± 4 kJ/mol  (addition)

Start: CN[C@@]1(PS)C[C@@H]1O
- C[NH2+][C@@]1([P-]S)C[C@@H]1O: barrier 188 ± 2 kJ/mol   ΔE 112 ± 2 kJ/mol  ([1,3] hydrogen shift)
- C/N=C(/CCO)PS: barrier 215 ± 2 kJ/mol   ΔE -57 ± 2 kJ/mol
- C=C(NC)C(O)PS: barrier 259 ± 9 kJ/mol   ΔE -58 ± 2 kJ/mol
- CNC(C)(C=O)PS: barrier 314 ± 2 kJ/mol   ΔE -67 ± 2 kJ/mol
- CNC1(PS)C=C1.O: barrier 341 ± 2 kJ/mol   ΔE 156 ± 2 kJ/mol  (loss of water)

Start: FB(F)F.N#C/C=C/C1CCC1
- N#C/C=C/C(CCCF)B(F)F: barrier 304 ± 4 kJ/mol   ΔE 64 ± 4 kJ/mol

Start: BO.N#C/C=C/C1CCC1
- N#CC(BO)CC1CCC1: barrier 64 ± 3 kJ/mol   ΔE -143 ± 3 kJ/mol  (addition)
- OBN=C=CCC1CCC1: barrier 159 ± 3 kJ/mol   ΔE -106 ± 3 kJ/mol  (addition)
- N=C=CC(BO)C1CCC1: barrier 260 ± 3 kJ/mol   ΔE -11 ± 3 kJ/mol  (addition)
- BOC(C=C=N)C1CCC1: barrier 263 ± 3 kJ/mol   ΔE 55 ± 3 kJ/mol  (addition)

Start: COC/C=C\C#N.CS
- COCC(CC#N)SC: barrier 209 ± 3 kJ/mol   ΔE -95 ± 3 kJ/mol  (addition)

Start: N#C/C=C\C(=O)O
- N=C1C=CC(=O)O1: barrier 250 ± 2 kJ/mol   ΔE -16 ± 2 kJ/mol
- N#CC=C=C(O)O: barrier 307 ± 2 kJ/mol   ΔE 174 ± 2 kJ/mol  ([1,3] hydrogen shift)
- C=CC#N.O=C=O: barrier 308 ± 2 kJ/mol   ΔE -31 ± 2 kJ/mol  (loss of carbon dioxide)
- N#CC=C=C=O.O: barrier 347 ± 2 kJ/mol   ΔE 219 ± 2 kJ/mol  (loss of water)

Start: C=P.CC#C/C=C/C#N
- CC1=C=CC(C#N)CP1: barrier 54 ± 3 kJ/mol   ΔE -102 ± 3 kJ/mol  ([4+2] cycloaddition)
- CC1=C=CC(C#N)PC1: barrier 56 ± 3 kJ/mol   ΔE -103 ± 3 kJ/mol  ([4+2] cycloaddition)
- CC#CC1C=C=NCP1: barrier 98 ± 3 kJ/mol   ΔE 42 ± 3 kJ/mol  ([4+2] cycloaddition)

Start: C#COC(=N)Cl.C=CC/N=C/P
- N=C(Cl)O/C=C/C/C=C/N=C/P: barrier 120 ± 4 kJ/mol   ΔE -242 ± 4 kJ/mol  (addition)
- C=C/C=N/C(P)C(=C)OC(=N)Cl: barrier 126 ± 4 kJ/mol   ΔE -241 ± 4 kJ/mol  (addition)
- C=C/C=N\C(P)/C=C/OC(=N)Cl: barrier 135 ± 4 kJ/mol   ΔE -236 ± 4 kJ/mol  (addition)

Start: C=Cc1c(NS)coc1CBr
- C/C=c1/c(NS)co/c1=C\Br: barrier 182 ± 3 kJ/mol   ΔE 51 ± 3 kJ/mol  ([1,5] hydrogen shift)
- C=c1occ(NS)/c1=C\CBr: barrier 184 ± 9 kJ/mol   ΔE 42 ± 3 kJ/mol  ([1,5] shift of a group)
- C/C=c1/c(NS)co/c1=C/Br: barrier 196 ± 3 kJ/mol   ΔE 79 ± 3 kJ/mol  ([1,5] hydrogen shift)
- C=CC1=C(CBr)[O+]=CC1N[S-]: barrier 282 ± 9 kJ/mol   ΔE 186 ± 9 kJ/mol  ([1,3] hydrogen shift)
- C=CC1=C(CBr)OC/C1=N/S: barrier 302 ± 3 kJ/mol   ΔE 17 ± 3 kJ/mol  ([1,3] hydrogen shift)
- BrCc1occ2c1CCSN2: barrier 316 ± 3 kJ/mol   ΔE -59 ± 3 kJ/mol

Start: C1=CCC=C1.N#C/C=C\CF
- N#C[C@@H]1[C@H](CF)[C@H]2C=C[C@@H]1C2: barrier 58 ± 3 kJ/mol   ΔE -124 ± 3 kJ/mol  ([4+2] cycloaddition)
- N#CC(CCF)C1C=CC=C1: barrier 120 ± 3 kJ/mol   ΔE -105 ± 3 kJ/mol  (addition)
- FC[C@@H]1C=C=N[C@H]2CC=C[C@H]21: barrier 159 ± 3 kJ/mol   ΔE 63 ± 3 kJ/mol  ([4+2] cycloaddition)
- FC[C@@H]1C=C=N[C@@H]2CC=C[C@H]12: barrier 177 ± 3 kJ/mol   ΔE 70 ± 3 kJ/mol  ([4+2] cycloaddition)

Start: CC/C=C\C#N.c1cc[nH]c1
- CC[C@@H]1[C@H](C#N)[C@H]2C=C[C@@H]1N2: barrier 102 ± 3 kJ/mol   ΔE -9 ± 3 kJ/mol  ([4+2] cycloaddition)
- C/C=C/[C@@H](C#N)[C@H]1C=CNC1: barrier 174 ± 3 kJ/mol   ΔE 9 ± 3 kJ/mol  (addition)
- CC[C@@H]1C=C=N[C@H]2NC=C[C@@H]12: barrier 206 ± 3 kJ/mol   ΔE 164 ± 3 kJ/mol  ([4+2] cycloaddition)
- CC[C@@H]1C=C=N[C@@H]2NC=C[C@@H]21: barrier 220 ± 3 kJ/mol   ΔE 167 ± 3 kJ/mol  ([4+2] cycloaddition)
- CCC=C=C=NC1CC=CN1: barrier 262 ± 3 kJ/mol   ΔE 173 ± 3 kJ/mol  (addition)
- N#C/C=C\CCC1C=CCN1: barrier 292 ± 3 kJ/mol   ΔE 20 ± 3 kJ/mol  (addition)